Loss of hydrogen, calculated (electronic energies, gas phase; products apart, ions in contact; closed-shell steps only; ±1.9 kJ/mol)

reaction energy in kJ/mol
C[BH2-]/[NH+]=C/CC | CBN=CCC.[H][H] | 30
B/N=C(/N)C(C)C | CC1CBN=C1N.[H][H] | 63
CN/C(Cl)=C(\O)CBr | C/N=C(\Cl)C(=O)CBr.[H][H] | 93
C[BH2-]/[NH+]=C/CC | CB/N=C\CC.[H][H] | 30
OC[N+]#CCCl | O[C][N+]#CCCl.[H][H] | 312
CC(O)(/C=C(\N)O)/C([SiH3])=C/S | C[SiH2]/C(=C\S)C(=O)/C=C(\N)O.[H][H] | -11